Loss of isocyanic acid, calculated (electronic energies, gas phase; products apart; closed-shell steps only; from a machine-learned potential, ±0.02 eV)

(barrier, reaction energy; eV)
- NC(=O)SC=C=O → N=C=O.O=C1CS1: 1.95, 0.72
- NC(=O)SC=C=O → N=C=O.O=CC=S: 2.84, 0.84
- O=C=N[C@]1(O)CC2=C[C@@H]1NO2 → N=C=O.O=C1CC2=CC1NO2: 1.85, 0.19
- NC(=O)SC=C=O → N=C=O.O=C=CS: 2.33, 0.77
- N#COC1(O)CCCC=N1 → N=C=O.OC1=CCCC=N1: 1.02, -0.10
- N#COC1(O)CCCC=N1 → N=C=O.O=C1CCCC=N1: 0.67, -0.52
- N#COC1CS1 → C1=CS1.N=C=O: 2.08, 0.96